Computed reactions and barriers (gas phase, electronic energies; products apart; closed-shell steps only)

C/C=C(\C)NC[CH:1]([CH3:2])[O:3]CN>>C/C=C(\C)NC[CH:1]=[CH2:2].NC[OH:3]
broken C1-O3, C2-H4; formed O3-H4
Ea = 287 ± 3 kJ/mol; energy change +87 ± 3 kJ/mol

C/C=C(\C)[NH:1][CH2:2][CH:3](C)OCN>>C/C=C(\C)[N:1]=[CH2:2].C[CH2:3]OCN
broken N1-H4, C2-C3; formed C3-H4
Ea = 462 ± 3 kJ/mol; energy change +108 ± 3 kJ/mol

CC(=O)CC(=O)[C:1](C)([OH:2])[OH:3]>>CC(=O)CC(=O)[C:1](C)=[O:2].[OH2:3]
broken C1-O3, O2-H4; formed O3-H4
Ea = 186 ± 2 kJ/mol; energy change +43 ± 2 kJ/mol

CC(=O)C[C:1](C(C)(O)[OH:3])=[O:2]>>CC(=O)C[C@@:1]1([OH:2])[C@](C)(O)[O:3]1
broken O3-H4; formed C1-O3, O2-H4
Ea = 211 ± 2 kJ/mol; energy change +60 ± 2 kJ/mol

CC(O)(O)[C:3](CC([CH3:1])=[O:2])=[O:4]>>CC(O)(O)[C:3]1([OH:4])CC(=[CH2:1])[O:2]1
broken C1-H5; formed O2-C3, O4-H5
Ea = 240 ± 2 kJ/mol; energy change +93 ± 2 kJ/mol

CC(=[O:1])[CH2:2]C(=O)C(C)(O)O>>C/C([OH:1])=[CH:2]/C(=O)C(C)(O)O
broken C2-H3; formed O1-H3
Ea = 250 ± 2 kJ/mol; energy change -17 ± 2 kJ/mol

CC(=O)CC(=O)[C:1](O)([CH3:2])[OH:3]>>CC(=O)CC(=O)[C:1](O)=[CH2:2].[OH2:3]
broken C1-O3, C2-H4; formed O3-H4
Ea = 300 ± 2 kJ/mol; energy change +75 ± 2 kJ/mol

CC(O)(C(=O)C[C:2](=O)[CH3:1])[OH:3]>>CC1(O)C(=O)C[C:2](=O)[O:3]1.[CH4:1]
broken C1-C2, O3-H4; formed C1-H4, C2-O3
Ea = 330 ± 2 kJ/mol; energy change 0 ± 2 kJ/mol

CC1=CC[C:1](=[O:2])[Si]1(C)[PH2:3]>>CC1=CC[C@@:1]2([OH:2])[Si@]1(C)[PH:3]2
broken P3-H4; formed C1-P3, O2-H4
Ea = 172 ± 9 kJ/mol; energy change +74 ± 3 kJ/mol

CC1=C[CH2:1][C:2](=O)[Si:3]1(C)[PH2:4]>>C/C(=C/[CH3:1])[Si:3](C)=[PH:4].[O+]#[C-:2]
broken C1-C2, C2-Si3, P4-H5; formed C1-H5
Ea = 268 ± 3 kJ/mol; energy change +94 ± 3 kJ/mol

C[Si]1([PH2:3])C(=O)C[CH:2]=[C:1]1C>>C[Si@]12C(=O)C[CH2:2][C@@:1]1(C)[PH:3]2
broken P3-H4; formed C1-P3, C2-H4
Ea = 289 ± 3 kJ/mol; energy change +31 ± 3 kJ/mol

CC1=C[CH2:1]C(=O)[Si:2]1(C)[PH2:3]>>CC1=[Si:2](C)C(=O)[CH:1]=C1.[PH3:3]
broken C1-H4, Si2-P3; formed P3-H4
Ea = 297 ± 3 kJ/mol; energy change +251 ± 3 kJ/mol

CC1=CC[C:1](=[O:2])[Si]1(C)[PH2:3]>>CC1=CC[C@@H:1]2[Si@]1(C)[PH:3][O:2]2
broken P3-H4; formed C1-H4, O2-P3
Ea = 408 ± 3 kJ/mol; energy change +163 ± 3 kJ/mol

C/C=C(\F)[C:1](CONC)([OH:2])[OH:3]>>C/C=C(\F)[C:1](CONC)=[O:3].[OH2:2]
broken C1-O2, O3-H4; formed O2-H4
Ea = 203 ± 3 kJ/mol; energy change +48 ± 3 kJ/mol

O/N=C1\C[SiH2:1][CH:2]([Br:3])C1>>O/N=C1\C[SiH:1]([Br:3])[CH2:2]C1
broken Si1-H4, C2-Br3; formed Si1-Br3, C2-H4
Ea = 213 ± 2 kJ/mol; energy change -156 ± 2 kJ/mol

BrC1C/C(=[N:2]/[OH:1])C[SiH2]1>>BrC1C/C(=[NH+:2]/[O-:1])C[SiH2]1
broken O1-H3; formed N2-H3
Ea = 235 ± 2 kJ/mol; energy change +48 ± 2 kJ/mol

BrC1C/[C:2](=N/[OH:1])[CH2:3][SiH2]1>>BrC(C[C:2]#[N+][O-:1])[SiH2][CH3:3]
broken O1-H4, C2-C3; formed C3-H4
Ea = 305 ± 3 kJ/mol; energy change +99 ± 2 kJ/mol

BrC1C/[C:3](=[N:2]/[OH:1])[CH2:4][SiH2]1>>BrC(C[C:3]#[N:2])[SiH2][CH2:4][OH:1]
broken O1-N2, C3-C4; formed O1-C4
Ea = 339 ± 9 kJ/mol; energy change -75 ± 2 kJ/mol

BrC1C/C(=N/[OH:1])[CH2:2][SiH2:3]1>>BrC(CC(N=[O:1])=[CH2:2])[SiH3:3]
broken O1-H4, C2-Si3; formed Si3-H4
Ea = 353 ± 3 kJ/mol; energy change +159 ± 2 kJ/mol

C[CH:1]1N=C[O:4][CH2:3][CH2:2]1>>C/[CH:1]=N/C=[O:4].[CH2:2]=[CH2:3]
broken C1-C2, C3-O4
Ea = 216 ± 2 kJ/mol; energy change +127 ± 2 kJ/mol

C[CH:1]1N=C[O:4][CH2:3][CH2:2]1>>C/[CH:1]=N\C=[O:4].[CH2:2]=[CH2:3]
broken C1-C2, C3-O4
Ea = 231 ± 2 kJ/mol; energy change +133 ± 2 kJ/mol

CC1CC[O:1][CH:2]=N1>>CC(CC[OH:1])[N+]#[C-:2]
broken O1-C2, C2-H3; formed O1-H3
Ea = 303 ± 2 kJ/mol; energy change +77 ± 2 kJ/mol

CC1[CH2:1][CH2:2][O:3]C=[N:4]1>>CC([CH:1]=[CH2:2])[NH:4]C=[O:3]
broken C1-H5, C2-O3; formed N4-H5
Ea = 315 ± 2 kJ/mol; energy change -3 ± 2 kJ/mol

CC1N=C[O:3][CH2:2][CH2:1]1>>CC(/N=C\[OH:3])[CH:1]=[CH2:2]
broken C1-H4, C2-O3; formed O3-H4
Ea = 338 ± 2 kJ/mol; energy change +57 ± 2 kJ/mol

CC1C[CH2:1][O:2][CH:3]=N1>>CC(C[CH:1]=[O:2])N=[CH2:3]
broken C1-H4, O2-C3; formed C3-H4
Ea = 357 ± 2 kJ/mol; energy change +57 ± 2 kJ/mol

C[C@@H](S)[C@:2](C)([S:1]C)[NH2:3]>>CC(S)[C:2](C)=[NH:3].C[SH:1]
broken S1-C2, N3-H4; formed S1-H4
Ea = 203 ± 2 kJ/mol; energy change +64 ± 2 kJ/mol

C[S:1][C@:2](C)(N)[C@@H:3](C)[SH:4]>>C[S:1][C@@H:3](C)[C@:2](C)(N)[SH:4]
broken S1-C2, C3-S4; formed S1-C3, C2-S4
Ea = 219 ± 2 kJ/mol; energy change 0 ± 2 kJ/mol

CS[C@](C)(N)[C@@H:1]([CH3:2])[SH:3]>>CSC(C)(N)[CH:1]=[CH2:2].[SH2:3]
broken C1-S3, C2-H4; formed S3-H4
Ea = 298 ± 2 kJ/mol; energy change +85 ± 2 kJ/mol

CS[C@](C)([NH2:1])[C@@H:2](C)S>>CSC(C)([NH3+:1])[C-:2](C)S
broken C2-H3; formed N1-H3
Ea = 304 ± 2 kJ/mol; energy change +290 ± 2 kJ/mol

CS[C@:1]([C@@H](C)S)([CH3:2])[NH2:3]>>CS[C:1](C(C)S)=[CH2:2].[NH3:3]
broken C1-N3, C2-H4; formed N3-H4
Ea = 305 ± 2 kJ/mol; energy change +72 ± 2 kJ/mol

C/C(=[N:1]\CF)[NH:2]C(C)OO>>C/C([NH:1]CF)=[N:2]\C(C)OO
broken N2-H3; formed N1-H3
Ea = 212 ± 3 kJ/mol; energy change +20 ± 3 kJ/mol

C/C(=N\CF)[NH:1][CH:2](C)[O:3]O>>CC(=N\CF)/[N:1]=[CH:2]/C.O[OH:3]
broken N1-H4, C2-O3; formed O3-H4
Ea = 261 ± 3 kJ/mol; energy change +112 ± 3 kJ/mol

C/C(=N\CF)[NH:1][CH:2](OO)[CH3:3]>>CC(=N\CF)/[N:1]=[CH:2]\OO.[CH4:3]
broken N1-H4, C2-C3; formed C3-H4
Ea = 426 ± 3 kJ/mol; energy change +98 ± 3 kJ/mol

C[C@@H](ON)[C@:1]1([OH:2])C[O:3]1>>CC(ON)[C:1](C[OH:3])=[O:2]
broken C1-O3, O2-H4; formed O3-H4
Ea = 161 ± 2 kJ/mol; energy change -76 ± 2 kJ/mol

C[C@@H](ON)[C@@:1]1(O)O[CH2:2]1>>CC(ON)/[C:1](O)=[O+]\[CH2-:2]
broken C1-C2
Ea = 268 ± 2 kJ/mol; energy change +217 ± 2 kJ/mol

N[O:3][C@@H:2]([C@]1(O)CO1)[CH3:1]>>N[OH:3].OC1([CH:2]=[CH2:1])CO1
broken C1-H4, C2-O3; formed O3-H4
Ea = 270 ± 2 kJ/mol; energy change +88 ± 2 kJ/mol

C[C@H](ON)[C@:1]1([OH:2])O[CH2:3]1>>CC(ON)[C:1](O[CH3:3])=[O:2]
broken C1-C3, O2-H4; formed C3-H4
Ea = 277 ± 2 kJ/mol; energy change -112 ± 2 kJ/mol

CO[C:1](=C=[C:3]=O)[F:2]>>CO[C:1]#C[C:3](=O)[F:2]
broken C1-F2; formed F2-C3
Ea = 208 ± 2 kJ/mol; energy change +25 ± 2 kJ/mol

O=C=[C:3]=C(F)[O:2][CH3:1]>>O=C=[C:3](C(F)=[O:2])[CH3:1]
broken C1-O2; formed C1-C3
Ea = 208 ± 2 kJ/mol; energy change -180 ± 2 kJ/mol

C[O:1][C:2](F)=C=[C:3]=O>>C[O:1][C:3](=O)C#[C:2]F
broken O1-C2; formed O1-C3
Ea = 283 ± 2 kJ/mol; energy change +54 ± 2 kJ/mol

O=C=C=[C:3]([O:2][CH3:1])[F:4]>>O=C=C=[C:3]=[O:2].[CH3:1][F:4]
broken C1-O2, C3-F4; formed C1-F4
Ea = 291 ± 2 kJ/mol; energy change -42 ± 2 kJ/mol

O=[C:4]=C=[C:3](F)[O:2][CH3:1]>>O=[CH:4]C#[C:3]F.[CH2:1]=[O:2]
broken C1-H5, O2-C3; formed C4-H5
Ea = 297 ± 2 kJ/mol; energy change +195 ± 2 kJ/mol

O=C=C=[C:3](F)[O:2][CH3:1]>>O=C=C=[CH:3]F.[CH2:1]=[O:2]
broken C1-H4, O2-C3; formed C3-H4
Ea = 358 ± 9 kJ/mol; energy change +100 ± 2 kJ/mol

C/C(F)=N/[C@H](C)[C@@:1](C)([OH:2])[Cl:3]>>C/C(F)=N/C(C)[C:1](C)=[O:2].[ClH:3]
broken C1-Cl3, O2-H4; formed Cl3-H4
Ea = 144 ± 3 kJ/mol; energy change +45 ± 3 kJ/mol

C[C@H]([C@@](C)(O)Cl)/[N:2]=C(\F)[CH3:1]>>C[C@H]([C@@](C)(O)Cl)[NH:2]C(F)=[CH2:1]
broken C1-H3; formed N2-H3
Ea = 308 ± 3 kJ/mol; energy change +55 ± 3 kJ/mol

C/C(F)=N/[C@H](C)[C@@:1](Cl)([CH3:2])[OH:3]>>C/C(F)=N/C(C)[C:1](Cl)=[CH2:2].[OH2:3]
broken C1-O3, C2-H4; formed O3-H4
Ea = 329 ± 3 kJ/mol; energy change +88 ± 3 kJ/mol

C=C=[C:1](C#[C:2]C)[CH2:3][SH:4]>>C=C=[C:1]=C=[CH:2]C.[CH2:3]=[S:4]
broken C1-C3, S4-H5; formed C2-H5
Ea = 205 ± 2 kJ/mol; energy change +141 ± 2 kJ/mol

C=[C:1]=C(C#[C:2]C)C[SH:3]>>C=[C:1]1C(=C=[CH:2]C)C[S:3]1
broken S3-H4; formed C1-S3, C2-H4
Ea = 211 ± 9 kJ/mol; energy change -62 ± 2 kJ/mol

CC#CC(C[SH:3])=[C:2]=[CH2:1]>>CC#CC1=[C:2]([CH3:1])[S:3]C1
broken S3-H4; formed C1-H4, C2-S3
Ea = 232 ± 9 kJ/mol; energy change -87 ± 2 kJ/mol

C=[C:1]=C(C#[C:2]C)C[SH:3]>>C=[CH:1]C1=C=[C:2](C)[S:3]C1
broken S3-H4; formed C1-H4, C2-S3
Ea = 303 ± 3 kJ/mol; energy change +11 ± 3 kJ/mol